Isomers by computed energy, kJ/mol (electronic energies, gas phase; best shapes found; ±2 kJ/mol)

CCC(=S)C(=O)C=N < CC[C@@]12N[C@@H](S1)C2=O < CCC1=[NH+]C([S-])C1=O < CCC1([S-])[NH+]=CC1=O
0, 115, 126, 140

C=C(O)N(C)C(C)=O < C=C(O)N(C)C(=C)O < C=C([O-])/[N+](C)=C(\C)O
0, 109, 135